Isomers by computed energy, kcal/mol (gas phase, electronic energies; best shapes found; from a machine-learned potential)

CC(=O)CCCNO < C=C(O)CCCNO < C=C(O)CCC[NH2+][O-]
0.0, 12.1 ± 0.6, 31.5 ± 0.6

C=CC1=C(C)C(C)CCCO1 < C=CC[C@H](C)[C@@H](C)C(=O)C=C < C=C1/C(=C\C)OCCCC1C < C=CC[C@H](C)[C@H](C)C(=O)C=C < C/C=C1\OCCC[C@H]2C[C@@]12C < C[C@H]1CCCO[C@@]23C[C@@H]2[C@]13C
0.0, 0.4 ± 0.5, 0.5 ± 0.4, 1.6 ± 0.4, 5.8 ± 0.4, 42.8 ± 0.5

CC1=N[C@H](Cl)C(=O)[C@H]1C < C=C1N[C@H](Cl)C(=O)[C@H]1C < C=C1NC(Cl)C(O)=C1C < C=C1[C@H](C)[C@@]2(O)[C@@H](Cl)N12 < C=C(/[NH+]=C/Cl)/C(C)=C/[O-]
0.0, 3.5 ± 0.6, 6.2 ± 0.6, 51.2 ± 0.6, 67.0 ± 2.1

CCCC(C=O)OO < CCC[C@H]1OO[C@H]1O < CCC/C(=C\O)OO
0.0, 7.5 ± 0.3, 10.1 ± 0.3

CB(C)N(C)C=N < CBN(C)C(C)=N < C[BH-](C)N(C)C#[NH+]
0.0, 8.5 ± 0.5, 45.6 ± 0.5

CC1(C#N)CSC1 < C=C(C)CSC#N < C[C@]12CS[C@H]1C2=N < N=C1CC12CSC2
0.0, 4.0 ± 0.5, 40.0 ± 0.5, 41.1 ± 0.5